Calculated reaction energies (electronic energies, gas phase; relative to separate molecules; from a machine-learned potential)

reaction, reaction energy (kcal/mol)
C=C=C(N)CO.N[C@@]12C[C@@H]1P2 -> C=C[C@@](N)(CO)N[C@@]12C[C@@H]1P2 | -29 ± 1
C=C1N=C2CC1(SC)C(=S)S2 -> C=C1[N+]#CCC1(SC)C(=S)[S-] | 14 ± 2
C=C1N=C2CC1(SC)C(=S)S2 -> C=C1N=C([S-])CC1(C#[S+])SC | 3 ± 2
C=C1N=C2CC1(SC)C(=S)S2 -> C=c1[n-]c(=C)/c(=[S+]\C)c(=S)s1 | -9 ± 2
C=C1N=C2CC1(SC)C(=S)S2 -> CSC12C=C(N=C1C)SC2=S | 11 ± 1